Computed reactant, transition state and product (gas phase, electronic energies; machine-learned potential, ±1.5 kcal/mol)

C[C@H](C(=O)Cl)[C@]1(C)CCN1C → C=C(C)C(C)C(=O)Cl.C=NC (retro-[2+2] cycloaddition)

Reactant (Å):
C -0.6 1.3 -2.1
C -1.0 0.7 -0.8
C -1.3 1.8 0.1
O -0.7 2.8 0.3
Cl -2.8 1.5 1.1
C 0.2 -0.2 -0.2
C 1.4 0.6 0.1
C 0.4 -1.5 -0.9
C 0.4 -2.2 0.4
N -0.3 -1.0 1.0
C -0.0 -0.6 2.3
H 0.2 2.1 -2.0
H -1.4 1.7 -2.6
H -0.2 0.5 -2.8
H -1.8 0.0 -0.9
H 1.3 1.4 0.8
H 1.8 1.1 -0.8
H 2.2 -0.1 0.5
H 1.4 -1.5 -1.5
H -0.4 -1.8 -1.6
H 1.4 -2.3 0.9
H -0.2 -3.1 0.5
H 1.0 -0.5 2.5
H -0.5 0.4 2.6
H -0.4 -1.3 3.0

Transition state (Å), 59.5 kcal/mol above it:
C -0.1 1.7 -2.4
C -0.6 1.0 -1.1
C -0.9 2.1 -0.1
O -0.3 3.1 0.0
Cl -2.2 1.7 1.0
C 0.4 0.1 -0.5
C 1.7 0.6 -0.1
C 0.2 -1.4 -0.7
C 0.1 -2.1 0.7
N -1.1 -1.6 1.4
C -0.8 -1.2 2.7
H 0.8 2.2 -2.2
H -0.8 2.4 -2.8
H 0.1 0.9 -3.2
H -1.5 0.5 -1.3
H 1.7 1.6 0.3
H 2.4 0.6 -0.9
H 2.1 -0.1 0.7
H 1.0 -1.9 -1.2
H -0.7 -1.6 -1.2
H 1.0 -2.0 1.3
H -0.1 -3.2 0.6
H -0.0 -0.4 2.7
H -1.7 -0.8 3.2
H -0.4 -2.0 3.3

Product (Å), at +12.8 kcal/mol:
C 0.1 2.2 -2.6
C -0.4 1.5 -1.4
C -0.6 2.6 -0.3
O -0.1 3.6 -0.2
Cl -1.7 2.0 1.0
C 0.5 0.4 -0.9
C 1.9 0.8 -0.6
C 0.1 -0.8 -0.7
C -0.2 -3.7 1.9
N -1.2 -2.9 1.7
C -1.2 -1.7 2.6
H 1.1 2.7 -2.4
H -0.6 2.9 -3.0
H 0.3 1.4 -3.4
H -1.4 1.1 -1.6
H 2.0 1.6 0.1
H 2.5 1.1 -1.5
H 2.5 -0.0 -0.1
H 0.7 -1.6 -0.3
H -1.0 -1.1 -0.9
H 0.5 -3.5 2.7
H -0.2 -4.6 1.3
H -1.2 -0.8 1.9
H -2.2 -1.6 3.1
H -0.4 -1.6 3.3

Bond lengths, start to saddle to product (Å; atoms in order): C6–N10 1.49, 2.93, 4.52; C8–C9 1.54, 1.53, 3.88